Easiest reactions found, calculated (gas phase, electronic energies; products apart; closed-shell steps only; machine-learned potential)

reactant: N=C(Cl)C1(F)CC1
product: C/C=C(/F)C(=N)Cl
barrier: 68 ± 1 kcal/mol
reaction energy: -7 ± 1 kcal/mol

reactant: N=C(Cl)C1(F)CC1
product: N=C=C(F)CCCl
barrier: 70 ± 2 kcal/mol
reaction energy: 12 ± 1 kcal/mol

reactant: N=C(Cl)C1(F)CC1
product: Cl.N=C1[C@H]2C[C@@]12F
barrier: 75 ± 1 kcal/mol
reaction energy: 48 ± 1 kcal/mol

reactant: N=C(Cl)C1(F)CC1
product: N=C1CCC1(F)Cl
barrier: 78 ± 1 kcal/mol
reaction energy: -2 ± 1 kcal/mol

reactant: N=C(Cl)C1(F)CC1
product: CCC1(F)N=C1Cl
barrier: 79 ± 1 kcal/mol
reaction energy: 13 ± 1 kcal/mol

reactant: N=C(Cl)C1(F)CC1
product: F.N=C(Cl)C1=CC1
barrier: 80 ± 1 kcal/mol
reaction energy: 37 ± 1 kcal/mol

reactant: N=C(Cl)C1(F)CC1
product: FC1(/C=N\Cl)CC1
barrier: 93 ± 1 kcal/mol
reaction energy: 28 ± 1 kcal/mol

reactant: N/C=C1\ON(O)\C1=C/N
product: N/C=C([O-])/C(C=[NH2+])=N/O
barrier: 14 ± 2 kcal/mol
reaction energy: -29 ± 2 kcal/mol

reactant: N/C=C1\ON(O)\C1=C/N
product: N=CC1=NO/C1=C\N.O
barrier: 23 ± 1 kcal/mol
reaction energy: -26 ± 1 kcal/mol

reactant: C=C1C[C@H](Cl)[C@](C)(Cl)C1=N
product: C=C1C=CC(C)(Cl)C1=N.Cl
barrier: 60 ± 1 kcal/mol
reaction energy: 14 ± 1 kcal/mol

reactant: C=C1C[C@H](Cl)[C@](C)(Cl)C1=N
product: C[C@@]1(Cl)C(=N)[C@@H]2C[C@@H]2[C@@H]1Cl
barrier: 79 ± 2 kcal/mol
reaction energy: 8 ± 1 kcal/mol

reactant: C=C1C[C@H](Cl)[C@](C)(Cl)C1=N
product: C=C1C[C@H](Cl)[C@@]2(Cl)C[C@@]12N
barrier: 86 ± 2 kcal/mol
reaction energy: 14 ± 1 kcal/mol

reactant: C=C1C[C@H](Cl)[C@](C)(Cl)C1=N
product: C=C(C#N)C[C@H](Cl)[C@H](C)Cl
barrier: 92 ± 1 kcal/mol
reaction energy: 2 ± 1 kcal/mol

reactant: C=C1C[C@H](Cl)[C@](C)(Cl)C1=N
product: C=CC[C@H](Cl)[C@](C)(Cl)C#N
barrier: 102 ± 1 kcal/mol
reaction energy: 8 ± 1 kcal/mol